Calculated relative energies of isomers, kcal/mol (electronic energies, gas phase; best shapes found; ±0.6 kcal/mol)

isomer,energy
C[C@@H](N)[C@@H](C)SN=O,0.0
CC(=N)C(C)SNO,0.6
C[C@H]1NN(O)S[C@@H]1C,10.1